Calculated reactions (electronic energies, gas phase; relative to separate molecules; machine-learned potential)

reaction, barrier (kcal/mol)
C=CNO/C(C)=C/N=C>>C=NC(CC=N)C(C)=O,18 ± 1
C=CNO/C(C)=C/N=C>>C=CNC(N=C)C(C)=O,25 ± 2
NC(O)C1(Br)OCCO1>>Br.NC(O)=C1OCCO1,29 ± 1
NC(O)C1(Br)OCCO1>>NC1(C(O)Br)OCCO1,42 ± 1
NC(O)C1(Br)OCCO1>>N.O=CC1(Br)OCCO1,44 ± 1
NC(O)C1(Br)OCCO1>>NC(O)(Br)C1OCCO1,48 ± 1
NC(O)C1(Br)OCCO1>>N=CC1(Br)OCCO1.O,62 ± 1
NC(O)C1(Br)OCCO1>>C1CO1.NC(O)C(=O)Br,77 ± 1
C=CNCF.CC(O)C=O>>C[C@H](C=O)O[C@H](C)NCF,42 ± 1
C=CNCF.CC(O)C=O>>CC(O)COC/C=N/CF,49 ± 1
C=CNCF.CC(O)C=O>>C=CN(C=O)CF.CCO,72 ± 1